Calculated relative energies of isomers, kJ/mol (gas phase, electronic energies; best shapes found)

N/N=C(/Br)C=C=O  0
N=NC(Br)=C=CO  150 ± 9
[NH2+]=NC(Br)=C=C[O-]  255 ± 9

NCC/C(F)=N\SC(=O)F  0
N/C=C\C(F)(NS)C(=O)F  15 ± 9
O[C@@]1(F)NCC[C@]1(F)N=S  90 ± 9
NCCC(F)(N=S)C(=O)F  111 ± 9
[NH2+]=CCC(F)(N[S-])C(=O)F  171 ± 9
[NH3+]C[CH-]C(F)(N=S)C(=O)F  246 ± 9

O=C1C[C@@H]2C[C@@H]2C1  0
C=C1CC=CCO1  60 ± 1
C=CC1CC(=O)C1  64 ± 1
C=CC(C)C=C=O  72 ± 1
C=CC1C=C(O)C1  122 ± 1
C=C1CC1CC=O  144 ± 1

C=C(CCN)C(C)=O  0
C=C1CCNOC1C  158 ± 2
C/C=C(\C)CCN=O  212 ± 2
C[C@@H]1ON2CC[C@]12C  245 ± 2

FC/C=C1\N=NCO1  0
O/C=N/N=C=CCF  57 ± 2
OC/N=N\C#CCF  193 ± 2

C=C(CO)C(C)=C=C(C)CC  0
CC#CC(CC)CC/C=C/O  16 ± 2
CCC1=C=C(C)C(CO)CC1  35 ± 2